Loss of hydrogen cyanide: 12 computed examples (electronic energies, gas phase; products apart; closed-shell steps only)

barrier, reaction energy in kJ/mol
C=NOC#COC1=CN1 | C#N.O=C=COC1=CN1 | 33 ± 3 | -265 ± 3
C=NSC#CSC | C#N.CSC=C=S | 125 ± 2 | -41 ± 2
CC1[NH2+][B-]1(C=N)C(=O)C#N | C#N.CC1N[B-]1(C#[O+])C=N | 158 ± 3 | 120 ± 3
C=NCC#COCF | C#N.C=C=COCF | 163 ± 2 | -22 ± 2
C=NC1(Cl)CC=C1C | C#N.CC1=C(Cl)CC1 | 217 ± 2 | 22 ± 2
CCSSC#N | C#N.CC=S=S | 245 ± 2 | 120 ± 2
CC(Br)OC=N | C#N.CC(O)Br | 273 ± 2 | 43 ± 2
CCCC(F)(C=N)SC | C#N.CCC[C-](F)[SH+]C | 337 ± 3 | 323 ± 3
CCC(C)CSC#N | C#N.CCC1CSC1 | 371 ± 9 | 105 ± 2
CCC/C(C)=C(/C=N)CC | C#N.CC/C=C(/C)CCC | 425 ± 3 | 48 ± 3
CCC(C)CSC#N | C#N.CCC(C)C=S | 438 ± 9 | 103 ± 2
COC(CO)(CCC#N)OC | C#N.COC1(OC)CCC1O | 468 ± 9 | 133 ± 3